Calculated relative energies of isomers, eV (gas phase, no zero-point energy; best shapes found; ±0.03 eV)

C=NCC1=CCC(C)P1C  0.00
C=N/C=C(/C)P(C)C(=C)C  0.63
C=NCC(=C)P(C)C(=C)C  0.84

C[C@H]1CCO[C@@]1(C)Br  0.00
C[C@@H]1OCC[C@]1(C)Br  0.21
C=CC(C)(Br)CCO  0.85

C=C/C(=C/NC)C/N=C/Cl  0.00
C=C=C(/C=N\C)CNCCl  0.86
C=C=C1CN(CCl)C1NC  1.32
C#C[C-]1CN(CCl)C1[NH2+]C  3.45

OC[C@@H]1N=CS[C@H]1F  0.00
F[C@@H]1S[C@@H]2N[C@H]1CO2  0.15
F[C@H](S)[C@@H]1COC=N1  0.16
OC/C(CF)=N/C=S  0.91

O=CNC(=S)/N=N\C(O)=N\O  0.00
O=C(/N=N\C(=S)/N=C/O)NO  0.16
O/N=C1/N=NC(=S)NC(O)O1  0.55
N=C(S)/N=N\C(=N\O)OC=O  0.78
O/N=C1/N=NC(S)=NC(O)O1  0.83

NC/C(O)=C1\CSN=C1C=O  0.00
NCC(=O)C1=C(C=O)NSC1  0.35
C=C(C(=O)CN)/C(C=O)=N\S  0.89

NCONSC#CO  0.00
NCON[S+]=C=C[O-]  0.16
NCO/N=[S+]/[C-]=C/O  0.32

C=CC(C)(O)NC  0.00
CC1(C)CCON1  0.78
C=CC(C)(C)NO  1.25
CC1ONC1(C)C  1.43

NC1=NC(=C=C2CC2)C1  0.00
C=C(N)N=C=C=C1CC1  0.31
NC1=N[C]C(=C2CC2)C1  0.56

CC[C@@H]1C(N)=NC[C@H]1O  0.00
C/C=C1\[C@@H](O)CN[C@@H]1N  0.82
C=N[C@@H](N)[C@@H](C=O)CC  1.00
C=NC(N)/C(=C\O)CC  1.16
CC[C@@]1(C=O)CN[C@@H]1N  1.20
C=N[C@@H]1N[C@@]1(CC)CO  1.75